Computed reactions, easiest found (electronic energies, gas phase; products apart; ±3 kJ/mol)

Reactant: OC1(CS)CCBCN1
Product: NC[BH-]1CCC(CS)=[O+]1
Barrier: 171 kJ/mol
Reaction energy: 0 kJ/mol

Reactant: OC1(CS)CCBCN1
Product: CS.O=C1CCBCN1
Barrier: 269 kJ/mol
Reaction energy: -4 kJ/mol